Computed reactions, easiest found (electronic energies, gas phase; machine-learned potential)

C[C@@H]1C2=CSN1[C@H](O)C2

| product | barrier (kcal/mol) | reaction energy (kcal/mol) | kind |
|---|---|---|---|
| C[C@H]1N2[C@H](O)C[C@@]12C=S | 24.2 ± 2.2 | -18.4 ± 0.6 | [1,3] shift of a group |
| C[C@H]1N2[C@H](O)C[C@]12C=S | 27.7 ± 2.1 | -20.2 ± 0.7 | [1,3] shift of a group |
| CC1NSC=C1CC=O | 41.4 ± 0.6 | -46.6 ± 0.6 |  |